Calculated reaction path (electronic energies, gas phase; ±0.8 kcal/mol)

C#C[N+]1([BH-]2OC2C(=O)Cl)CS1 → C#CN([S+]=C)[BH-]1OC1C(=O)Cl (ring opening)

Reactant (Å):
O -0.75 2.03 3.02
C -1.22 1.28 2.23
Cl -2.64 0.24 2.68
C -0.80 0.98 0.85
B 0.68 0.56 0.63
O 0.22 1.84 0.31
H -1.61 0.71 0.18
H 1.55 0.26 1.40
C -0.76 -0.10 -2.64
C 0.02 -0.27 -1.75
N 0.88 -0.41 -0.69
C 1.35 -1.77 -0.41
S 2.60 -0.74 -1.16
H -1.46 0.04 -3.43
H 1.46 -1.97 0.64
H 0.90 -2.54 -1.03

Transition state (Å), 32 kcal/mol above it:
O -0.89 1.75 3.05
C -1.20 0.97 2.23
Cl -2.24 -0.47 2.69
C -0.84 0.85 0.82
B 0.68 0.75 0.49
O -0.06 1.93 0.28
H -1.61 0.44 0.18
H 1.61 0.60 1.22
C -0.43 0.24 -2.97
C 0.27 0.12 -2.00
N 1.02 -0.03 -0.89
C 1.19 -1.95 -0.03
S 2.33 -1.12 -0.98
H -1.03 0.39 -3.84
H 1.35 -2.15 1.03
H 0.24 -2.19 -0.48

Product (Å), at 1 kcal/mol:
O -1.41 1.54 2.86
C -1.52 0.65 2.08
Cl -2.09 -1.01 2.66
C -1.19 0.55 0.66
B 0.31 0.81 0.28
O -0.71 1.75 0.04
H -1.85 -0.07 0.07
H 1.22 0.93 1.06
C 0.73 0.98 -3.36
C 0.77 0.50 -2.25
N 0.80 0.00 -0.99
C 1.14 -2.00 0.64
S 1.39 -1.49 -0.86
H 0.69 1.40 -4.33
H 1.54 -2.98 0.84
H 0.60 -1.43 1.39

Bond lengths, start to saddle to product (Å; atoms in order): N11–C12 1.46, 2.12, 2.61


CS[C@@]1(Cl)C=N[C@H](C)N=C1F → CS.Cc1ncc(Cl)c(F)n1 (loss of methanethiol)

Reactant (Å):
C 0.36 -3.27 -0.74
S 0.68 -2.29 0.74
C 0.86 -0.64 0.02
Cl 2.29 -0.55 -1.08
C -0.35 -0.23 -0.79
N -1.14 0.71 -0.51
C -0.91 1.52 0.67
C -0.91 2.99 0.26
N 0.29 1.27 1.46
C 1.04 0.33 1.14
F 2.14 0.10 1.86
H 1.12 -3.08 -1.49
H 0.43 -4.31 -0.41
H -0.64 -3.10 -1.14
H -0.52 -0.81 -1.70
H -1.75 1.34 1.34
H -0.79 3.62 1.13
H -1.85 3.22 -0.24
H -0.09 3.17 -0.43

Transition state (Å), 38 kcal/mol above it:
C -0.80 -2.34 -0.31
S 0.21 -1.63 0.99
C 1.59 -0.38 -0.38
Cl 2.84 -1.46 -0.84
C 0.65 0.05 -1.39
N -0.34 0.81 -1.03
C -0.32 1.17 0.32
C -1.47 2.02 0.78
N 0.91 1.46 0.93
C 1.85 0.68 0.56
F 3.06 0.80 1.07
H -0.19 -2.51 -1.20
H -1.17 -3.29 0.06
H -1.63 -1.69 -0.56
H 0.72 -0.33 -2.40
H -0.42 -0.09 0.81
H -1.52 2.03 1.86
H -2.40 1.65 0.37
H -1.33 3.05 0.44

Product (Å), at -12 kcal/mol:
C -0.99 -2.69 0.09
S -0.31 -2.10 1.66
C 1.80 -0.08 -0.76
Cl 3.06 -1.14 -1.23
C 0.63 0.03 -1.47
N -0.37 0.83 -1.09
C -0.17 1.55 0.02
C -1.26 2.47 0.46
N 0.94 1.51 0.78
C 1.89 0.71 0.38
F 2.98 0.66 1.13
H -0.31 -2.50 -0.74
H -1.11 -3.77 0.19
H -1.96 -2.24 -0.11
H 0.48 -0.56 -2.37
H -0.50 -0.80 1.43
H -1.34 2.46 1.55
H -2.20 2.18 0.01
H -1.02 3.49 0.16

Changing bonds at start, saddle and product (Å; atoms numbered as listed): S2–C3 1.81, 2.32, 3.79; C7–H16 1.09, 1.35, 2.76; S2–H16 4.41, 1.68, 1.34


CCOC(NC)=C(O)O → CCOC(=C=O)NC.O (loss of water)

Reactant (Å):
C -1.33 0.21 2.50
C -1.15 0.18 1.00
O 0.01 -0.61 0.72
C 0.42 -0.58 -0.59
N 1.70 -0.05 -0.89
C 1.86 1.35 -0.47
C -0.29 -1.10 -1.60
O -1.50 -1.67 -1.46
O 0.14 -1.08 -2.89
H -0.47 0.68 2.98
H -2.22 0.78 2.76
H -1.44 -0.80 2.89
H -1.01 1.19 0.60
H -2.02 -0.26 0.51
H 2.42 -0.61 -0.46
H 2.88 1.66 -0.66
H 1.63 1.49 0.59
H 1.19 1.97 -1.06
H -1.77 -1.97 -2.33
H 1.02 -0.67 -2.84

Transition state (Å), 52 kcal/mol above it:
C -1.33 0.13 2.64
C -1.17 0.15 1.14
O 0.09 -0.47 0.84
C 0.41 -0.50 -0.50
N 1.67 -0.00 -0.89
C 1.84 1.43 -0.64
C -0.43 -1.02 -1.40
O -1.57 -1.60 -1.51
O -0.04 -0.99 -2.86
H -0.51 0.66 3.12
H -2.26 0.62 2.92
H -1.35 -0.89 3.00
H -1.15 1.18 0.75
H -1.97 -0.39 0.65
H 2.39 -0.52 -0.39
H 2.86 1.72 -0.88
H 1.63 1.70 0.40
H 1.16 1.98 -1.29
H -1.00 -1.61 -2.79
H 0.80 -1.46 -3.01

Product (Å), at 17 kcal/mol:
C -0.92 0.61 2.99
C -1.02 0.38 1.51
O -0.09 -0.67 1.17
C 0.03 -0.90 -0.18
N 1.13 -0.44 -0.93
C 1.29 1.01 -0.97
C -0.86 -1.69 -0.78
O -1.65 -2.37 -1.29
O 0.49 -0.47 -3.79
H 0.09 0.92 3.26
H -1.61 1.40 3.30
H -1.16 -0.29 3.54
H -0.77 1.28 0.94
H -2.03 0.07 1.22
H 1.98 -0.89 -0.62
H 2.16 1.25 -1.58
H 1.42 1.45 0.02
H 0.42 1.45 -1.45
H 0.40 -1.33 -4.20
H 0.77 -0.64 -2.89

Bond lengths, start to saddle to product (Å; atoms in order): C7–O9 1.35, 1.51, 3.52; O8–H19 0.96, 1.40, 3.70; O9–H19 2.18, 1.14, 0.96